Easiest reactions found, calculated (gas phase, electronic energies; ±0.5 kcal/mol)

CN1N=C(Cl)O1
* C/N=N/C(=O)Cl, activation energy 14 kcal/mol, ΔE = -44 kcal/mol